Easiest reactions found, calculated (electronic energies, gas phase; products apart; closed-shell steps only; from a machine-learned potential)

Start: CSC(C)CN
1. CS[C-](C)C[NH3+]; barrier 274 ± 2 kJ/mol; energy change 253 ± 2 kJ/mol  ([1,3] hydrogen shift)
2. C/C=C/N.CS; barrier 284 ± 9 kJ/mol; energy change 81 ± 2 kJ/mol  (loss of methanethiol)
3. CSCC(C)N; barrier 323 ± 2 kJ/mol; energy change -7 ± 2 kJ/mol
4. CSCCCN; barrier 410 ± 2 kJ/mol; energy change 10 ± 2 kJ/mol
5. C=N.CCSC; barrier 431 ± 2 kJ/mol; energy change 98 ± 2 kJ/mol